Isomers, calculated energies in eV (gas phase, no zero-point energy; best shapes found; ±0.02 eV)

CCC(O)C(N)=O < CCC(O)C(=N)O < CC/C(O)=C(/N)O < CC[C@H]1O[C@@]1(N)O
0.00, 0.62, 1.10, 1.42

---

N=C(N)CC(S)=C=S < NC(N)=CC(S)=C=S < NC(=[NH2+])CC([S-])=C=S
0.00, 0.22, 0.40